Lowest calculated barriers found (gas phase, no zero-point energy; reactants and products apart; closed-shell steps only; machine-learned potential, ±2 kJ/mol)

C=CCN.S
  CC(S)CN   Ea = 180 kJ/mol, ΔE = -100 kJ/mol  (addition)
  C=CCS.N   Ea = 199 kJ/mol, ΔE = -29 kJ/mol
  NCCCS   Ea = 206 kJ/mol, ΔE = -88 kJ/mol  (addition)

NCCC(=O)O.S
  NCCC(O)(O)S   Ea = 177 kJ/mol, ΔE = 34 kJ/mol  (addition)
  NCCC(=O)S.O   Ea = 192 kJ/mol, ΔE = 29 kJ/mol

CC(=O)CCN.S
  CC(O)(S)CCN   Ea = 165 kJ/mol, ΔE = -42 kJ/mol  (addition)
  CC(=O)S.CCN   Ea = 289 kJ/mol, ΔE = -4 kJ/mol

NC[N+](=O)[O-].S
  NC[N+]([O-])(O)S   Ea = 156 kJ/mol, ΔE = 83 kJ/mol  (addition)
  NCN=O.O=[SH2]   Ea = 275 kJ/mol, ΔE = 134 kJ/mol  (substitution at oxygen)

BO.C[Si](C)(C)CN
  CBO.C[SiH](C)CN   Ea = 153 kJ/mol, ΔE = -8 kJ/mol
  C[Si](C)(CN)CBO.[H][H]   Ea = 164 kJ/mol, ΔE = -3 kJ/mol
  C[Si](C)(C)C(N)[BH2-][OH2+]   Ea = 198 kJ/mol, ΔE = 43 kJ/mol  (addition)
  BO[Si](C)(C)C.CN   Ea = 211 kJ/mol, ΔE = -100 kJ/mol

BO.NCOC(F)(F)F
  FC(F)F.NCOBO   Ea = 305 kJ/mol, ΔE = -140 kJ/mol